Calculated barriers (electronic energies, gas phase; relative to separate molecules; closed-shell steps only; from a machine-learned potential)

CSC=C=C1CPOCO1

| product | barrier (kcal/mol) |
|---|---|
| C#CC1CPOCO1.C=S | 54.4 ± 0.7 |
| CS/C=C/C12CP1OCO2 | 56.1 ± 2.1 |
| CS/C=C\C12CP1OCO2 | 57.3 ± 2.1 |
| C#CC1=CPOCO1.CS | 59.5 ± 0.7 |
| C/C(C=S)=C1/CPOCO1 | 71.5 ± 0.7 |
| CSC=C=C(C=P)OCO | 76.2 ± 0.7 |

---

CC(=O)OCC=C=O.CCO

| product | barrier (kcal/mol) |
|---|---|
| CCOC(=O)CCOC(C)=O | 39.5 ± 0.5 |
| CCOC(C)(O)OCC=C=O | 40.9 ± 0.4 |
| CC(=O)OCCC(=O)CCO | 59.3 ± 0.4 |

---

COC1(OC)CSCP1

| product | barrier (kcal/mol) |
|---|---|
| CO.COC1=PCSC1 | 55.3 ± 0.6 |
| C=PC(CS)(OC)OC | 57.4 ± 0.7 |
| C=[PH]1SCC1(OC)OC | 71.9 ± 2.1 |
| CO.COC1=[PH]=CSC1 | 73.8 ± 0.7 |
| COC.O=C1CSCP1 | 75.9 ± 0.6 |

---

C=CCC(=O)C(=O)C1CC1

| product | barrier (kcal/mol) |
|---|---|
| C=C/C=C1/OC1(O)C1CC1 | 50.0 ± 0.4 |
| C=CCC(=O)C(=O)/C=C/C | 61.2 ± 2.0 |
| C=C/C=C(\O)C(=O)CC=C | 63.4 ± 2.0 |
| C=C/C=C(/O)C(=O)C1CC1 | 70.3 ± 0.4 |
| O=C1CCCOC1=C1CC1 | 74.1 ± 0.4 |